Calculated reactions (electronic energies, gas phase; closed-shell steps only)

product, barrier (kcal/mol)

From C=C/N=C(\O)C(N)([SiH3])[SiH3]
C/C=N\C(=O)C(N)([SiH3])[SiH3]	23.8 ± 0.7  ([1,5] hydrogen shift)

* * *

From C/C=C(\Br)[C@H](C)[C@H](C)CC
C/C=C(/Br)CC.C/C=C/C	72.1 ± 0.7
CC[C@@]1(Br)[C@H](C)[C@@H](C)[C@H]1C	102.1 ± 0.7
C[C@H]1[C@@H](Br)[C@H](C)CC[C@H]1C	105.4 ± 0.7
C/C=C\Br.C=CC(C)CC	110.5 ± 0.7
C/C=C(\Br)CC.C/C=C\C	111.7 ± 0.9

* * *

From CC1=NCC2CN2C1
CC1=NCC(C)=NC1	57.4 ± 2.1
CC1=NCC(C)N=C1	65.4 ± 2.1
C1=NC1.C=NC(=C)C	68.8 ± 0.6  (retro-[4+2] cycloaddition)
C=NC(C)CN1C=C1	90.4 ± 0.6